Loss of water: 10 computed examples (gas phase, no zero-point energy; products apart; closed-shell steps only; from a machine-learned potential)

reaction energy, barrier in kcal/mol
O=C[C@@H](O)[C@@H](O)CC(F)(F)F → O.O=C/C(O)=C/CC(F)(F)F: 4.5 ± 0.8, 67.0 ± 0.8
C#CC[C@@H](O)[C@@H](O)Cl → C#C/C=C/C(O)Cl.O: 15.1 ± 0.6, 71.4 ± 0.6
C#C[C@@H](O)[C@H](C)O → C#C/C(O)=C/C.O: 9.2 ± 0.3, 72.7 ± 0.3
C#CCC[C@@H](O)[C@@H](O)C(F)F → C#CC/C=C/C(O)C(F)F.O: 15.4 ± 0.8, 72.7 ± 0.8
OC[C@@H](O)[C@H](O)C[SiH3] → O.O/C=C/C(O)C[SiH3]: 13.8 ± 0.6, 73.0 ± 0.6
Cc1ccc([C@@H](O)[C@@H](C)O)cc1 → C=CC(O)c1ccc(C)cc1.O: 18.9 ± 0.5, 74.4 ± 0.5
NCC(O)CO → C=C(O)CN.O: 8.0 ± 0.4, 76.6 ± 0.4
NCC[C@@H](O)[C@@H](O)F → NC/C=C/C(O)F.O: 16.8 ± 0.6, 76.7 ± 0.6
CN(N)CC(C)(C)O → CC(C)=CN(C)N.O: 17.2 ± 0.6, 77.2 ± 0.6
O=CC[C@@H](O)[C@H](O)CO → C=C(O)C(O)CC=O.O: 11.2 ± 0.4, 80.6 ± 0.4